Isomers, calculated energies in kJ/mol (gas phase, electronic energies; best shapes found; from a machine-learned potential)

isomer,energy
NC(N)SC(=O)[SiH3],0
N[C@H]1N[C@](O)([SiH3])S1,43 ± 2
NC(N)SC(O)=[SiH2],144 ± 2

---

isomer,energy
B/C=C(\O)[SiH2]C,0
BC[SiH2]C(C)=O,2 ± 2
BCC(=O)[SiH2]C,15 ± 2
B[SiH](C)C(C)=O,43 ± 2

---

isomer,energy
N#CC1(C#N)CCC(=N)O1,0
N#CCCC(O)(C#N)C#N,11 ± 3
N#CC(O)(C#N)CC=C=N,112 ± 3

---

isomer,energy
CCC/N=C(\C)C(O)Cl,0
CCCN1OC1(C)CCl,190 ± 3
CCCN(O)/C(C)=C\Cl,196 ± 3

---

isomer,energy
CC1=C(N=C=O)C(=S)O1,0
C/C(C#N)=[O+]/C([S-])=C=O,162 ± 9
CC1=C=NC(=O)C(=S)O1,164 ± 3

---

isomer,energy
C=C(O)/C=C\C#[N+][O-],0
C=C(O)C=C=C=NO,82 ± 2
CC(=O)CC#CN=O,96 ± 2
C=C(O)CC#CN=O,139 ± 2

---

isomer,energy
CCC(C)/C(F)=N/S,0
CC/C(C)=C(/F)NS,57 ± 2
CCC(C)/C(F)=[NH+]/[S-],60 ± 2

---

isomer,energy
BrC1=N[C@H]2C[C@H]2S1,0
S=C(Br)N=C1CC1,117 ± 2
S=CNC1=CC1Br,125 ± 2
S=C(Br)NC1=CC1,144 ± 2
S/C(Br)=N/C1=CC1,184 ± 2
C=C[C]NC(=S)Br,187 ± 2

---

isomer,energy
C=C1CCC(C#N)(OC)O1,0
C#CCCC(O)(C#N)OC,114 ± 3
COC1(O)CC=C=CC1=N,184 ± 3

---

isomer,energy
CC(=O)/C=C\Oc1ccccc1,0
C/C(=C/C=O)Oc1ccccc1,9 ± 2
CC1=C[C@H]2O[C@]23C=CC=C[C@H]3O1,150 ± 2